Loss of methanol: 10 computed examples (gas phase, electronic energies; closed-shell steps only; from a machine-learned potential, ±0.6 kcal/mol)

(barrier; kcal/mol)
COC(C)(C)/N=C\N | CC(C)=NC=N.CO | 28.3
CON(C)/C(O)=C(/C)S | C/N=C(/O)C(C)=S.CO | 28.8
CON/C(S)=C/S | CO.N=C1SC1S | 32.7
COC(O)(O)C1CCC(=N)C1 | CO.N=C1CCC(C(=O)O)C1 | 36.5
C=C=C(S)OC | C=C=C=S.CO | 39.6
COC(C)(P)C1CC1 | CC(=P)C1CC1.CO | 47.2
C=C[C@@](C)(CS)[C@@](C)(N)OC | C=CC(C)(CS)C(C)=N.CO | 53.2
CO[C@@]1(C)C[C@@H](C)C(F)=C1C | C=C1CC(C)C(F)=C1C.CO | 63.2
COCC=C=C(C)S | C=C=C=C(C)S.CO | 71.2
COC=C=C(C)CSC | C#CC(=C)CSC.CO | 71.8